Substituent effects on [R]CC(=O)Cl with cyanide (addition), calculated (gas phase, electronic energies; relative to the pair in contact; closed-shell steps only; lowest routes found; machine-learned potential, ±0.6 kcal/mol)

R = aminomethyl: NCCC(=O)Cl.[C-]#N → N#CO[C-](Cl)CCN

barrier, reaction energy (kcal/mol)
- fluoro  52.8  30.6
- dimethylamino  54.1  33.9
- 4-pyridyl  56.2  38.1
- H  57.6  40.1
- ethynyl  57.8  35.9
- methoxymethyl  58.3  41.7
- aminomethyl  59.4  42.0